Calculated reaction energies (gas phase, electronic energies; relative to separate molecules; ±0.8 kcal/mol)

NO.O=C1C=CC(=O)O1

| product | reaction energy (kcal/mol) |
|---|---|
| O=C(O)/C=C\C(=O)NO | -11.0 |
| NOC1(O)C=CC(=O)O1 | -8.4 |
| NOC(=O)/C=C\C(=O)O | -11.8 |
| NOC1CC(=O)OC1=O | -12.6 |

---

C#CCC1=CC(=O)OC1=O.NO

| product | reaction energy (kcal/mol) |
|---|---|
| C#CC/C(=C/C(=O)NO)C(=O)O | -11.2 |
| C#CC/C(=C/C(=O)O)C(=O)NO | -12.1 |
| C#CCC1(ON)CC(=O)OC1=O | -14.0 |
| NO/C=C/CC1=CC(=O)OC1=O | -31.0 |
| C#CC[C@H]1C(=O)OC(=O)[C@@H]1ON | -10.5 |

---

C=C(C)C1=CC(=O)OC1=O.NO

| product | reaction energy (kcal/mol) |
|---|---|
| C=C(C)C1=CC(=O)OC1(O)ON | -7.8 |
| CC(C)=C1C(=O)OC(=O)C1NO | -18.3 |

---

NO.O=C1C=C(C(=O)O)C(=O)O1

| product | reaction energy (kcal/mol) |
|---|---|
| O=C1C=C(C(=O)O)C(O)(NO)O1 | -10.3 |
| NOC(O)(O)C1=CC(=O)OC1=O | -5.2 |
| NOC1(C(=O)O)CC(=O)OC1=O | -13.7 |